Calculated start, saddle point and product (electronic energies, gas phase; machine-learned potential, ±3 kJ/mol)

C=NCOC1(Cl)CN=C1N → N=C1N2CNCOC1(Cl)C2

Reactant (Å):
C -1.889 1.035 0.655
N -1.659 1.309 -0.562
C -1.086 0.296 -1.415
O -0.672 -0.900 -0.767
C 0.658 -0.938 -0.408
Cl 1.711 -1.121 -1.861
C 0.965 -1.917 0.737
N 1.430 -0.753 1.557
C 1.207 0.065 0.584
N 1.496 1.387 0.478
H -2.334 1.803 1.275
H -1.658 0.072 1.106
H -1.845 0.011 -2.140
H -0.244 0.733 -1.954
H 1.754 -2.632 0.523
H 0.084 -2.411 1.142
H 1.765 1.831 1.341
H 0.894 1.942 -0.106

Transition state (Å), 157 kJ/mol above it:
C -1.483 0.690 0.908
N -1.088 1.245 -0.191
C -0.956 0.386 -1.387
O -0.517 -0.898 -1.036
C 0.800 -0.946 -0.534
Cl 1.931 -1.351 -1.848
C 0.838 -1.756 0.767
N 0.934 -0.458 1.513
C 1.169 0.209 0.390
N 1.375 1.476 0.089
H -1.413 1.247 1.829
H -1.919 -0.299 0.896
H -1.927 0.269 -1.858
H -0.253 0.888 -2.050
H 1.731 -2.366 0.876
H -0.057 -2.342 0.973
H 1.565 1.984 0.955
H -0.154 1.834 -0.108

Product (Å), at 29 kJ/mol:
C -0.914 0.300 1.202
N -1.233 1.101 0.045
C -1.127 0.482 -1.267
O -0.459 -0.779 -1.287
C 0.823 -0.891 -0.733
Cl 1.965 -1.517 -1.921
C 0.645 -1.587 0.627
N 0.499 -0.224 1.245
C 1.216 0.310 0.105
N 1.935 1.316 -0.096
H -1.065 0.923 2.079
H -1.579 -0.560 1.264
H -2.110 0.222 -1.650
H -0.647 1.190 -1.945
H 1.540 -2.072 1.003
H -0.231 -2.227 0.695
H 2.007 1.876 0.753
H -0.688 1.949 0.066

Bond lengths, start to saddle to product (Å; atoms in order): N10–H18 1.01, 1.58, 2.70; C1–N8 3.88, 2.74, 1.51; N2–H18 2.67, 1.11, 1.01